Computed reactions, easiest found (gas phase, electronic energies; reactants and products apart; closed-shell steps only; ±0.6 kcal/mol)

# C=CN(C)C(C)=N

| product | reaction energy (kcal/mol) | barrier (kcal/mol) |
|---|---|---|
| C/C=N/C.CC#N | 7 | 48 |
| C=C([NH-])/[N+](C)=C\C | 45 | 62 |
| C/C=N\C.C=C=N | 39 | 87 |

# C/C(O)=C/C(P)CN

| product | reaction energy (kcal/mol) | barrier (kcal/mol) |
|---|---|---|
| C=N.CC(O)/C=C/P | 27 | 57 |
| CC(=O)CC(P)CN | -11 | 65 |
| CC(=O)/C=C\P.CN | 13 | 73 |
| C[C@@]1(O)C[C@@H](P)CN1 | -14 | 75 |
| C.NCC(P)C=C=O | 16 | 93 |
| C/C(O)=C/CP.C=N | 22 | 102 |

# C=C(CF)[C-]1C2O[S+]12.N=C=C=NO

| product | reaction energy (kcal/mol) | barrier (kcal/mol) |
|---|---|---|
| N=C1/C(=N/O)CC(CF)=C2SOC12 | -69 | 14 |

# CC1=C(O)C1CO

| product | reaction energy (kcal/mol) | barrier (kcal/mol) |
|---|---|---|
| C=O.CC1C=C1O | 23 | 40 |
| C[C@@H]1[C@H]2CO[C@@]12O | -12 | 50 |
| CC(=C=O)CCO | -36 | 58 |
| CC([C]O)/C=C/O | 11 | 66 |
| C[C@@H]1C(=O)[C@H]1CO | -18 | 66 |
| C[C@@H]1C(=O)[C@@H]1CO | -18 | 68 |
| CC1=C(CO)C1=O.[H][H] | 15 | 73 |

# C/C(N)=C(/C#CN)CO

| product | reaction energy (kcal/mol) | barrier (kcal/mol) |
|---|---|---|
| CC(=N)C(=C=CN)CO | -5 | 40 |
| C=O.CC(N)=C=C=CN | 29 | 54 |
| C/C(N)=C/C#CN.C=O | 18 | 64 |
| C=C(N)C(=C=CN)CO | 1 | 71 |
| CC(N)C(=C=C=N)CO | 10 | 80 |

# O=C[C@@]1(O)CN[C@@H]1F

| product | reaction energy (kcal/mol) | barrier (kcal/mol) |
|---|---|---|
| F.[CH]NCC(=O)C=O | 42 | 35 |
| CNC(F)C(=O)C=O | -7 | 85 |